Calculated reactions, lowest barriers found (gas phase, no zero-point energy; relative to separate molecules; machine-learned potential, ±3 kJ/mol)

reaction, reaction energy, barrier (kJ/mol)
CC#CCF.c1ccncc1>>CC1=C(CF)[C@@H]2C=C[C@H]1N=C2,-61,137
CC#CCF.c1ccncc1>>CC1=C(CF)[C@@H]2C=C[C@H]1C=N2,-61,138
CC#CCF.c1ccncc1>>C=C=C(CF)C1CC=CC=N1,30,199
CC#CCF.c1ccncc1>>CC1=C(CF)N2C=CC1C=C2,31,202
CC#CCF.c1ccncc1>>CC(=C=CF)C1CC=CC=N1,41,203